Computed reactions, easiest found (gas phase, no zero-point energy; products apart; ±2 kJ/mol)

N#CC(N)(S)NO
→ N#C/C(N)=[NH+]/[O-].S: activation energy 102 kJ/mol, ΔE 37 kJ/mol  (loss of hydrogen sulfide)
→ N#CC([NH3+])([S-])NO: activation energy 119 kJ/mol, ΔE 55 kJ/mol  ([1,3] hydrogen shift)
→ N#C/C(N)=N\O.S: activation energy 171 kJ/mol, ΔE 8 kJ/mol  (loss of hydrogen sulfide)
→ N#CC(=N)NO.S: activation energy 181 kJ/mol, ΔE 37 kJ/mol  (loss of hydrogen sulfide)
→ N=C=C(N)S.N=O: activation energy 246 kJ/mol, ΔE 230 kJ/mol